Calculated relative energies of isomers, kJ/mol (gas phase, electronic energies; best shapes found; ±3 kJ/mol)

CN[C@H]1CC(=N)[C@H](F)O1 < CNC(F)CC(=N)C=O < CN/C=C/C(=N)C(O)F < CN[C@@H](C)O[C@@H](F)C#N
0, 12, 18, 31